[R]C=C with phosphine (addition): computed barriers against R (electronic energies, gas phase; relative to separate molecules; lowest routes found; machine-learned potential)

R = carbamoyl: C=CC(N)=O.P → NC(=O)CCP

| R | barrier (kJ/mol) | reaction energy (kJ/mol) |
|---|---|---|
| methoxymethyl | 197 ± 2 | -109 ± 2 |
| methylsulfinyl | 202 ± 2 | -112 ± 2 |
| nitro | 165 ± 2 | -115 ± 2 |
| bromo | 201 ± 1 | -114 ± 1 |
| carbamoyl | 173 ± 2 | -106 ± 2 |
| trifluoromethoxy | 213 ± 2 | -108 ± 2 |
| H | 193 ± 1 | -114 ± 1 |
| dihydroxyboryl | 197 ± 2 | -101 ± 2 |
| 4-methylphenyl | 205 ± 3 | -97 ± 3 |
| 2-oxopropyl | 197 ± 2 | -106 ± 2 |
| fluoromethyl | 198 ± 1 | -109 ± 2 |
| chloro | 207 ± 1 | -114 ± 1 |